[1,5] shift of a group: 12 computed examples (gas phase, no zero-point energy; closed-shell steps only)

(reaction energy, barrier; kcal/mol)
- C=C1NN(SC)C=C1N → CS/N=C/C(N)=C1/CN1: 15.8 ± 0.6, 45.9 ± 2.1
- CC1(O)C=CC=CN1N → C[C@]1(O)N=CC=C[C@@H]1N: -15.9 ± 0.6, 56.0 ± 2.1
- O=C=C=C=NC1CS1 → O=C1C#CN=CCS1: 14.3 ± 0.6, 36.5 ± 0.6
- CC(O)(Cl)C#CC#C[SiH3] → CC(Cl)=C=C=C=C(O)[SiH3]: 13.2 ± 0.6, 92.5 ± 0.7
- CO/C(C)=C(/N)N=C=C=N[SiH3] → CC(=O)/C(N)=N\C(C)=C=N[SiH3]: -50.0 ± 0.8, 41.7 ± 0.8
- C/C(=N/C#N)OCCl → CC(=O)N=C=NCCl: -5.4 ± 0.6, 57.2 ± 0.6
- C=C(C)/C(=C\C=C\O)SC → C=C(C)C(=S)/C=C\C(C)O: 0.9 ± 0.7, 76.2 ± 0.8
- S=C/C=C/C1CC1 → C1=CCCSC=C1: -20.9 ± 0.5, 51.6 ± 2.1
- CC1CC=CC(OO)=N1 → CC1C=C(OO)N=CC1: 11.9 ± 0.6, 68.8 ± 0.6
- C/C(N)=C(/C)C#C[SiH2]Br → CC(=C=C=[SiH2])C(C)(N)Br: 62.0 ± 0.7, 70.7 ± 0.6
- CP1[C@H]2C(C=S)=N[C@H]21 → CP1C=NC2=CSC21: -21.7 ± 0.6, 28.9 ± 0.6
- C=NC(S)/N=C1\CO1 → C=[N+]1CC([O-])=NC1S: -20.2 ± 0.6, 16.1 ± 0.6